Loss of methanol: 10 computed examples (gas phase, no zero-point energy; products apart; closed-shell steps only; from a machine-learned potential)

barrier, reaction energy in kcal/mol
- CO/C(C)=C(\C)C(C)O → C=C=C(C)C(C)O.CO: 76.0 ± 0.4, 29.1 ± 0.4
- C=C(N[SiH2]C)OC → C=C=N[SiH2]C.CO: 57.5 ± 0.5, 25.7 ± 0.5
- COP(=O)(OC)OC(C)CCO → C=C(C)OP(=O)(OC)OC.CO: 94.2 ± 2.2, 27.8 ± 0.8
- CO[C@H](C)[C@@H](C)OC → C=CC(C)OC.CO: 68.4 ± 0.3, 17.7 ± 0.3
- C[C@H]1CCN(C)[Si@]1(C)CO → C=[Si]1C(C)CCN1C.CO: 88.7 ± 0.7, 48.3 ± 0.7
- C=CC(O)(CO)CO → C=CC(=O)CO.CO: 96.0 ± 0.4, 12.5 ± 0.3
- COC(C)(O)CC(C)C → CC(=O)CC(C)C.CO: 44.2 ± 0.4, 8.9 ± 0.4
- COCC(C=O)ON → C=C(C=O)ON.CO: 61.0 ± 0.6, 10.8 ± 0.6
- CO[C@H](C)[C@H]1[SiH2]OCC[C@@H]1F → C=C[C@H]1[SiH2]OCC[C@@H]1F.CO: 73.5 ± 0.8, 18.9 ± 0.8
- COC(=S)CP → CO.PC=C=S: 76.2 ± 0.4, 33.6 ± 0.4